Calculated reactions, lowest barriers found (electronic energies, gas phase; products apart; closed-shell steps only)

From NCc1ccc(O[N+](=O)[O-])cc1
* NCC1=CC(ON=O)C(=O)C=C1, barrier 31.3 ± 2.2 kcal/mol   reaction energy -8.4 ± 0.8 kcal/mol  (sigmatropic shift)
From CC(=O)Nc1ccc(-c2ccccc2)cc1
* C/C(O)=N\c1ccc(-c2ccccc2)cc1, barrier 43.2 ± 1.1 kcal/mol   reaction energy 10.2 ± 1.1 kcal/mol  ([1,3] hydrogen shift)
* CC(=O)/N=C1\C=CC(c2ccccc2)=CC1, barrier 83.1 ± 1.1 kcal/mol   reaction energy 33.9 ± 1.1 kcal/mol  (hydrogen shift)
From FC(F)c1ccc(Cl)cc1
* FC(F)=C1C=CC(Cl)C=C1, barrier 101.0 ± 0.7 kcal/mol   reaction energy 30.3 ± 0.7 kcal/mol  ([1,5] hydrogen shift)
From ClCc1ccc(C2CCC2)cc1
* C=C(CC)c1ccc(CCl)cc1, barrier 80.0 ± 2.2 kcal/mol   reaction energy -6.8 ± 0.8 kcal/mol
* C=CC(C)c1ccc(CCl)cc1, barrier 83.4 ± 2.2 kcal/mol   reaction energy -3.7 ± 0.8 kcal/mol
From N#Cc1ccc(C(N)=O)cc1
* N#Cc1ccc(C(=N)O)cc1, barrier 45.5 ± 0.8 kcal/mol   reaction energy 11.4 ± 0.8 kcal/mol  ([1,3] hydrogen shift)
* N#Cc1ccccc1.N=C=O, barrier 82.4 ± 0.8 kcal/mol   reaction energy 16.6 ± 0.8 kcal/mol  (loss of isocyanic acid)
* N#CC1=CCC2(C=C1)NC2=O, barrier 86.0 ± 0.8 kcal/mol   reaction energy 65.8 ± 0.8 kcal/mol
From N#CCc1ccc([SiH3])cc1
* [SiH3]c1ccc(C2C=N2)cc1, barrier 77.8 ± 2.1 kcal/mol   reaction energy 41.2 ± 0.7 kcal/mol
From O=[N+]([O-])Oc1ccc(S)cc1
* O=NOC1C=C(S)C=CC1=O, barrier 29.3 ± 2.1 kcal/mol   reaction energy -7.1 ± 0.8 kcal/mol  ([2,3] sigmatropic shift)
From NC(=O)c1ccc([SiH3])cc1
* N=C(O)c1ccc([SiH3])cc1, barrier 45.0 ± 0.7 kcal/mol   reaction energy 11.3 ± 0.7 kcal/mol  ([1,3] hydrogen shift)
* N=C=O.[SiH3]c1ccccc1, barrier 81.4 ± 0.7 kcal/mol   reaction energy 17.5 ± 0.7 kcal/mol  (loss of isocyanic acid)
From CC(=O)Cc1ccc(-c2ccco2)cc1
* C=C1C=CC(c2ccco2)=CC1.C=C=O, barrier 80.9 ± 0.6 kcal/mol   reaction energy 59.1 ± 0.6 kcal/mol  (loss of ketene)
From C=Cc1ccc(C(=O)O)cc1
* C=Cc1ccccc1.O=C=O, barrier 73.8 ± 0.5 kcal/mol   reaction energy -2.0 ± 0.5 kcal/mol  (loss of carbon dioxide)
From CN(C)c1ccc(S(C)=O)cc1
* [CH2-][S+](O)c1ccc(N(C)C)cc1, barrier 50.4 ± 0.8 kcal/mol   reaction energy 29.1 ± 0.8 kcal/mol  ([1,3] hydrogen shift)
* CN(C)C12C=C[C-](C=C1)[S+](C)O2, barrier 77.0 ± 0.9 kcal/mol   reaction energy 76.4 ± 0.9 kcal/mol  (ring closure (ring of 6))
From Sc1ccc(C2CCC2)cc1
* S=C1C=CC(C2CCC2)=CC1, barrier 66.3 ± 0.8 kcal/mol   reaction energy 23.0 ± 0.8 kcal/mol  ([1,3] hydrogen shift)